Computed reactions, easiest found (gas phase, electronic energies; from a machine-learned potential, ±0.6 kcal/mol)

reaction, reaction energy, barrier (kcal/mol)
S/C=C\C1CC=CC1 >> S=C[C@@H]1[C@@H]2CC[C@H]1C2  10.1  45.3